[R]C1=CC(=O)C=CC1=O with 1,3-butadiene ([4+2] cycloaddition): computed barriers against R (gas phase, no zero-point energy; relative to separate molecules; lowest routes found; from a machine-learned potential, ±4 kJ/mol)

R = ethyl: C=CC=C.CCC1=CC(=O)C=CC1=O → CCC1=CC(=O)[C@@H]2CC=CC[C@@H]2C1=O

R,barrier / kJ/mol,reaction energy / kJ/mol
bromo,58,-170
ethyl,63,-167
methylsulfinyl,66,-173
hydroxy,67,-169
aminomethyl,69,-167
silyl,70,-167
dimethylamino,73,-172